Retro-[2+2] cycloaddition, calculated (electronic energies, gas phase; products apart; closed-shell steps only; machine-learned potential, ±0.02 eV)

(reaction energy; eV)
- C/C=N\CC1(CC)CCO1 → C=C(CC)C/N=C\C.C=O: +0.66
- C[C@@H]1CC(=O)[C@@H]1/C=C/O → C/C=C\C=C\O.C=C=O: +0.93
- C/C=C1/OCC1C=N → C=CC=N.CC=C=O: +0.28
- CCC1=NC(C)(CC)C1 → C=C(C)CC.CCC#N: +0.05
- O=C1OC(=S)C12CO2 → O=C=C1CO1.O=C=S: +0.75
- C[C@@]1(O)C(=N)C[C@H]1N → C=CN.CC(O)=C=N: +1.52